[1,2] hydrogen shift, calculated (gas phase, no zero-point energy; closed-shell steps only; machine-learned potential, ±0.6 kcal/mol)

(reaction energy, barrier; kcal/mol)
CCC(C)C1=[O+][BH2-]C(C)=N1 | CC[C@H](C)C1=N[C@H](C)BO1 | -18 | 6
CC(N)C1=CC=[PH]=N1 | CC(N)c1ccp[nH]1 | -21 | 29
CN/C=C(\CO)CC=S | C/[NH+]=C\C(=C/C[S-])CO | 27 | 40
C=C(CF)N=C=CN | C=C(CF)/N=C\[C]N | 17 | 48
C=CC(C)=C=CN | C=C/C(C)=C\[C]N | 18 | 56
CC1C=C(Cl)N1 | CC1=[NH+][C-](Cl)C1 | 30 | 56
O/N=c1/[nH]c2c([nH]1)OCC2 | O/N=C1/[N-]C2CCOC2=[NH+]1 | 21 | 57
S=C1CCN=C1Cl | [S-]C1=C(Cl)[NH+]=CC1 | 21 | 66
C=CC1(C)CN1[Si](C)(C)F | C=CC1(C)[CH-][NH+]1[Si](C)(C)F | 54 | 70
C/C=N\COC(C)(N)C[SiH3] | C[C]NCOC(C)(N)C[SiH3] | 34 | 85